Easiest reactions found, calculated (gas phase, electronic energies; products apart; closed-shell steps only; machine-learned potential, ±0.6 kcal/mol)

product, barrier, reaction energy (kcal/mol)

CC(=O)/N=C/N(C)C
C/C(O)=N/C1CN1C	63.1	31.2
C=C([O-])NC=[N+](C)C	65.4	33.9  ([1,3] hydrogen shift)
C/N=C/N(C)C(C)=O	73.0	-0.9  ([1,3] shift of a group)
CN(C)C/N=C1\CO1	90.6	55.3
C/N=C(\OCP)C(F)N=O
C/N=C1\OC[PH2]2ON2C1F	34.2	-11.5
C=P.CNC(=O)C(F)N=O	42.9	-6.8
C/N=C(\O)C(F)N=O.C=P	56.0	10.4
C=N[C@]1(OCP)[C@@H](F)N1O	57.2	11.5
C/N=C(OCP)/C(F)=N\O	63.5	-17.8  ([1,3] hydrogen shift)
CN1ON=C(F)C1OCP	75.9	11.4
CC(=O)/N=C\S(C)(=O)=O
C/C(O)=N/C1CS1(=O)=O	49.4	22.0
C=S1(=O)C=NC(C)(O)O1	53.2	40.1
CN1C(=O)C1S(C)(=O)=O	75.1	25.8
CC=C=CC(C)SC
C/C=C/C=C/C.C=S	38.7	12.1
CC#C/C=C/C.CS	59.4	19.6  (loss of methanethiol)
C#CCC.C=CSC	61.1	26.4